Reactions found by calculation (gas phase, no zero-point energy; products apart; closed-shell steps only)

CC[C:1](C(=N)C(C)=N)([CH3:2])[Br:3]>>CC[C:1](C(=N)C(C)=N)=[CH2:2].[BrH:3]
broken C1–Br3, C2–H4; formed Br3–H4
activation energy 48 ± 1 kcal/mol   ΔE 19 ± 1 kcal/mol

CCC(C)(Br)C(=N)C([CH3:1])=[NH:2]>>CCC(C)(Br)C(=N)C(=[CH2:1])[NH2:2]
broken C1–H3; formed N2–H3
activation energy 86 ± 1 kcal/mol   ΔE 1 ± 1 kcal/mol

CCC(C)(Br)[C:1](=[NH:2])[C:3](=N)[CH3:4]>>CCC(C)(Br)[C:1]#[N:2].[CH4:4].[NH+]#[C-:3]
broken C1–C3, N2–H5, C3–C4; formed C4–H5
activation energy 87 ± 1 kcal/mol   ΔE 31 ± 1 kcal/mol

CCC(C)(Br)C(=N)[C:1]([CH3:2])=[NH:3]>>CCC(C)(Br)C(=N)[C:1]#[N:3].[CH4:2]
broken C1–C2, N3–H4; formed C2–H4
activation energy 102 ± 1 kcal/mol   ΔE 6 ± 1 kcal/mol

* * *

CC[C:1](C#[C:3]CO)(OC)[Cl:2]>>CC[C:1](=C=[C:3](CO)[Cl:2])OC
broken C1–Cl2; formed Cl2–C3
activation energy 27 ± 1 kcal/mol   ΔE -3 ± 1 kcal/mol

CO[C:2](C#CCO)([CH2:1]C)[Cl:3]>>CO/[C:2](C#CCO)=[CH:1]\C.[ClH:3]
broken C1–H4, C2–Cl3; formed Cl3–H4
activation energy 36 ± 1 kcal/mol   ΔE 16 ± 1 kcal/mol

CC[C:1](Cl)(C#[C:2]CO)[O:3][CH3:4]>>CC[C:1](Cl)=C=[CH:2]CO.[O:3]=[CH2:4]
broken C1–O3, C4–H5; formed C2–H5
activation energy 52 ± 1 kcal/mol   ΔE 12 ± 1 kcal/mol

CC[C:1](O[CH3:5])([Cl:2])[C:3]#[C:4]CO>>CC[C:1]1=[C:3]([Cl:2])[CH:4](CO)[CH2:5]O1
broken C1–Cl2, C5–H6; formed Cl2–C3, C4–C5, C4–H6
activation energy 62 ± 1 kcal/mol   ΔE -36 ± 1 kcal/mol

CO[C:3](Cl)(C#[C:4]CO)[CH2:2][CH3:1]>>CO[C:3](Cl)=C=[CH:4]CO.[CH2:1]=[CH2:2]
broken C1–H5, C2–C3; formed C4–H5
activation energy 64 ± 1 kcal/mol   ΔE 33 ± 1 kcal/mol

CCC(Cl)(OC)[C:1]#[C:2]C[OH:3]>>CCC(Cl)(OC)/[CH:1]=[C:2]1\C[O:3]1
broken O3–H4; formed C1–H4, C2–O3
activation energy 81 ± 1 kcal/mol   ΔE 3 ± 1 kcal/mol

* * *

C=[C:1]1C[C:2]1(C)[CH2:3][Cl:4]>>C=[C:1](C[C:2](C)=[CH2:3])[Cl:4]
broken C1–C2, C3–Cl4; formed C1–Cl4
activation energy 64 ± 1 kcal/mol   ΔE -17 ± 1 kcal/mol

C=[C:1]1C[C:2]1(CCl)[CH3:3]>>C=[CH:1]C[C:2](CCl)=[CH2:3]
broken C1–C2, C3–H4; formed C1–H4
activation energy 75 ± 1 kcal/mol   ΔE -14 ± 1 kcal/mol

CC1(CCl)[C:2](=[CH2:1])[CH2:3]1>>CC(CCl)([C:2]#[CH:1])[CH3:3]
broken C1–H4, C2–C3; formed C3–H4
activation energy 84 ± 2 kcal/mol   ΔE -4 ± 1 kcal/mol

* * *

CCC([C:2](C)=[CH2:1])[SH:3]>>CCC1[C:2](C)([CH3:1])[S:3]1
broken S3–H4; formed C1–H4, C2–S3
activation energy 51 ± 1 kcal/mol   ΔE -6 ± 1 kcal/mol

CCC([C:2](C)=[CH2:1])[SH:3]>>CC[C@H]1[C@H:2](C)[CH2:1][S:3]1
broken S3–H4; formed C1–S3, C2–H4
activation energy 63 ± 2 kcal/mol   ΔE -2 ± 1 kcal/mol

C=C(C)[CH:1]([SH:2])[CH2:3]C>>C=C(C)/[CH:1]=[CH:3]/C.[SH2:2]
broken C1–S2, C3–H4; formed S2–H4
activation energy 65 ± 2 kcal/mol   ΔE 17 ± 1 kcal/mol

C=C(C)[CH:1]([SH:2])[CH2:3]C>>C=C(C)[CH2:1][CH:3](C)[SH:2]
broken C1–S2, C3–H4; formed C1–H4, S2–C3
activation energy 88 ± 1 kcal/mol   ΔE 0 ± 1 kcal/mol

* * *

CS[C@@:1](N)([Br:2])[C@H:3](N)CCN>>CS/[C:1](N)=[C:3](/N)CCN.[BrH:2]
broken C1–Br2, C3–H4; formed Br2–H4
activation energy 18 ± 1 kcal/mol   ΔE 15 ± 1 kcal/mol

C[S:1][C@@:2](Br)([C@H](N)CCN)[NH2:3]>>C[SH:1].NCCC(N)[C:2](Br)=[NH:3]
broken S1–C2, N3–H4; formed S1–H4
activation energy 52 ± 1 kcal/mol   ΔE 17 ± 1 kcal/mol

NCC[C@H]([C@](N)(Br)[S:2][CH3:1])[NH2:3]>>NCC[C@H]([C@](N)(Br)[S-:2])[NH2+:3][CH3:1]
broken C1–S2; formed C1–N3
activation energy 76 ± 1 kcal/mol   ΔE 19 ± 1 kcal/mol

CS[C@@](N)(Br)[C@H:1]([NH2:2])[CH2:3]CN>>CSC(N)(Br)/[CH:1]=[CH:3]/CN.[NH3:2]
broken C1–N2, C3–H4; formed N2–H4
activation energy 77 ± 1 kcal/mol   ΔE 19 ± 1 kcal/mol

CS[C@:1](Br)([NH2:2])[C@H:3](N)CCN>>CS[C:1](Br)=[NH:2].NCC[CH2:3]N
broken C1–C3, N2–H4; formed C3–H4
activation energy 106 ± 1 kcal/mol   ΔE 19 ± 1 kcal/mol

* * *

CO[C@@H](O[C@@H:1]([CH3:2])[Cl:3])C(=O)N=O>>COC(O[CH:1]=[CH2:2])C(=O)N=O.[ClH:3]
broken C1–Cl3, C2–H4; formed Cl3–H4
activation energy 44 ± 2 kcal/mol   ΔE 23 ± 2 kcal/mol

CO[C@H:1](C(=O)[N:5]=[O:6])[O:2][C@@H:3](C)[Cl:4]>>CO[CH:1]1C(=O)[N:5]([Cl:4])[O:6]1.C[CH:3]=[O:2]
broken C1–O2, C3–Cl4; formed C1–O6, Cl4–N5
activation energy 44 ± 2 kcal/mol   ΔE 25 ± 2 kcal/mol

CO[C@@H:1](O[C@@H](C)Cl)C(=O)[N:2]=O>>CO/[C:1](OC(C)Cl)=C(/[O-])[NH+:2]=O
broken C1–H3; formed N2–H3
activation energy 48 ± 2 kcal/mol   ΔE 4 ± 2 kcal/mol

CO[C@@H:1](C(N=O)=[O:4])[O:2][C@H:3](C)Cl>>CO/[CH:1]=C(\N=O)[OH:4].C[C:3](Cl)=[O:2]
broken C1–O2, C3–H5; formed O4–H5
activation energy 55 ± 2 kcal/mol   ΔE -4 ± 2 kcal/mol

CO[C@@H](O[C@@H:1]([CH3:2])[Cl:3])C(=O)N=O>>COC(O[CH2:1][CH2:2][Cl:3])C(=O)N=O
broken C1–Cl3, C2–H4; formed C1–H4, C2–Cl3
activation energy 77 ± 2 kcal/mol   ΔE 7 ± 2 kcal/mol